Lowest calculated barriers found (electronic energies, gas phase; reactants and products apart; closed-shell steps only)

{"reactant": "C=CC(O)OCOC", "reactions_kj_mol": [{"product": "C=CC=O.C=O.CO", "barrier": 167, "reaction_energy": 116, "error": 1}, {"product": "C/C=C/O.COC=O", "barrier": 190, "reaction_energy": -32, "error": 1}, {"product": "C=CC=O.COCO", "barrier": 205, "reaction_energy": 41, "error": 1}, {"product": "C=O.COC/C=C\\O", "barrier": 268, "reaction_energy": 77, "error": 1, "type": "loss of formaldehyde"}, {"product": "C=CC(=O)O.COC", "barrier": 312, "reaction_energy": -29, "error": 1}, {"product": "C=C.COCOC=O", "barrier": 348, "reaction_energy": 20, "error": 2, "type": "loss of ethylene"}, {"product": "C[C@H]1COCO[C@H]1O", "barrier": 397, "reaction_energy": -99, "error": 1}]}

{"reactant": "C=C(C#CCO)C(=O)F", "reactions_kj_mol": [{"product": "C=C=C=C(CO)C(=O)F", "barrier": 300, "reaction_energy": 21, "error": 3, "type": "[1,5] shift of a group"}, {"product": "CC(=C=C1CO1)C(=O)F", "barrier": 322, "reaction_energy": 78, "error": 3}, {"product": "C=C(/C=C1\\CO1)C(=O)F", "barrier": 339, "reaction_energy": 8, "error": 3}, {"product": "OCC1=C2CC2=C(F)O1", "barrier": 354, "reaction_energy": 223, "error": 3}, {"product": "C#CC(=C)C(=O)F.C=O", "barrier": 359, "reaction_energy": 86, "error": 3, "type": "loss of formaldehyde"}, {"product": "O=C(F)C1C#CCOC1", "barrier": 391, "reaction_energy": 125, "error": 3}]}

{"reactant": "C[C@H]1C=CCS[C@]1(C)N(C)N", "reactions_kj_mol": [{"product": "C=C/C=C/C.CC(=S)N(C)N", "barrier": 188, "reaction_energy": 71, "error": 3, "type": "retro-[4+2] cycloaddition"}, {"product": "CC1C=CC[N+](C)(N)C1(C)[S-]", "barrier": 255, "reaction_energy": 66, "error": 3, "type": "[1,3] shift of a group"}]}

{"reactant": "CCN1CCCCC1CCl", "reactions_kj_mol": [{"product": "CCNCCCC/C=C\\Cl", "barrier": 271, "reaction_energy": 70, "error": 3}, {"product": "CCN1[C@@H](C)CCC[C@H]1Cl", "barrier": 329, "reaction_energy": -37, "error": 3}, {"product": "C1CCN2CCCC2C1.Cl", "barrier": 344, "reaction_energy": 7, "error": 3, "type": "loss of hydrogen chloride"}, {"product": "CCCCN(/C=C\\Cl)CC", "barrier": 459, "reaction_energy": 79, "error": 3}]}

{"reactant": "C[C@H]1OC[C@H]1Cl", "reactions_kj_mol": [{"product": "C[C@H]1O[C@H]1CCl", "barrier": 250, "reaction_energy": 4, "error": 2}, {"product": "C=CC(Cl)CO", "barrier": 267, "reaction_energy": -32, "error": 2}, {"product": "CC1(Cl)CCO1", "barrier": 272, "reaction_energy": -25, "error": 2}, {"product": "C=CCl.CC=O", "barrier": 275, "reaction_energy": 26, "error": 2, "type": "retro-[2+2] cycloaddition"}, {"product": "CC1C=CO1.Cl", "barrier": 278, "reaction_energy": 90, "error": 2, "type": "loss of hydrogen chloride"}, {"product": "C/C=C\\Cl.C=O", "barrier": 278, "reaction_energy": 48, "error": 2, "type": "retro-[2+2] cycloaddition"}, {"product": "C[C@@H]1C[C@H](Cl)O1", "barrier": 306, "reaction_energy": -21, "error": 2}]}

{"reactant": "O=C1CN=C2CC12SCCl", "reactions_kj_mol": [{"product": "C=C1[N-]CC(=O)/C1=[S+]\\CCl", "barrier": 47, "reaction_energy": -23, "error": 9, "type": "ring opening"}, {"product": "[O-]C1=C(SCCl)CC#[N+]C1", "barrier": 64, "reaction_energy": 16, "error": 3, "type": "ring opening"}, {"product": "O=C1CNC2=C1C2.S=CCl", "barrier": 269, "reaction_energy": 147, "error": 3}, {"product": "OC1=CN=C2CC12SCCl", "barrier": 294, "reaction_energy": -2, "error": 3, "type": "[1,3] hydrogen shift"}]}

{"reactant": "CC1=C(CO)C1.CN1OC1F", "reactions_kj_mol": [{"product": "CN1[C@H](F)O[C@@]2(C)C[C@@]12CO", "barrier": 143, "reaction_energy": -402, "error": 9}]}

{"reactant": "C[C@H]1O[C@](C)(N)[C@@H]2S[C@H]12", "reactions_kj_mol": [{"product": "CC(=N)[C@@H]1S[C@@H]1[C@@H](C)O", "barrier": 245, "reaction_energy": 41, "error": 3}, {"product": "C[C@H]1O[C@](C)(N)C=C1S", "barrier": 248, "reaction_energy": 9, "error": 9}, {"product": "CC1=C[C@@H](S)[C@@](C)(N)O1", "barrier": 255, "reaction_energy": -13, "error": 3}, {"product": "C[C@@H]1C=C(S)[C@@](C)(N)O1", "barrier": 265, "reaction_energy": 2, "error": 9}, {"product": "C=C[C@H]1S[C@H]1[C@@](C)(N)O", "barrier": 304, "reaction_energy": 63, "error": 3}]}